Loss of hydrogen sulfide, calculated barrier and reaction energy (electronic energies, gas phase; products apart; closed-shell steps only)

barrier, reaction energy in kcal/mol
- C=C1O[C@H](O)CN[C@@H]1S → C=C1C=NCC(O)O1.S: 37 ± 1, 10 ± 1
- CC/C(CON)=C(/N)S → CCC(=C=N)CON.S: 63 ± 1, 28 ± 1
- CC(C)=CC(C)(F)S → C=C(C)/C=C(/C)F.S: 50 ± 1, 18 ± 1
- CCC1=NN(S)C1 → C/C=C1/CN=N1.S: 62 ± 1, 12 ± 1
- COC(N)(CCS)NO → C=CC(N)(NO)OC.S: 75 ± 1, 22 ± 1
- CN[C@H](CN)[C@H](S)CN → CN/C(=C/CN)CN.S: 70 ± 1, 15 ± 1
- CCC1=NN(S)C1 → CCC1=NN=C1.S: 65 ± 2, 33 ± 1
- CCC(O)(S)C(C)(C)F → CCC(=O)C(C)(C)F.S: 47 ± 1, 6 ± 1
- B/C=C(/C)CCS → B/C=C(/C)C=C.S: 70 ± 1, 18 ± 1
- CCC(O)(S)C(C)(C)F → C/C=C(\O)C(C)(C)F.S: 55 ± 1, 17 ± 1